Computed reactions and barriers (gas phase, no zero-point energy; reactants and products apart; machine-learned potential)

C[C@H](N)[C@@:1]([SiH3])([SH:2])[Cl:3] → CC(N)[C:1]([SiH3])=[S:2].[ClH:3] (loss of hydrogen chloride): broken C1–Cl3, S2–H4; formed Cl3–H4; barrier 37 ± 1 kcal/mol, ΔE 16 ± 1 kcal/mol

C[C@H:1]([NH2:2])[C@@:3](S)(Cl)[SiH3:4] → C/[CH:1]=[C:3](/S)Cl.[NH2:2][SiH3:4] (fragmentation): broken C1–N2, C3–Si4; formed N2–Si4; barrier 42 ± 1 kcal/mol, ΔE 6 ± 1 kcal/mol

C[C@H:1](N)[C@:2]([SiH3])(Cl)[SH:3] → C/[C:1](N)=[C:2](/[SiH3])Cl.[SH2:3] (loss of hydrogen sulfide): broken C1–H4, C2–S3; formed S3–H4; barrier 67 ± 2 kcal/mol, ΔE 13 ± 1 kcal/mol

S[C@@:3](Cl)([C@H]([CH3:1])[NH2:2])[SiH3:4] → S[C-:3](Cl)C([CH2:1][SiH3:4])[NH3+:2] (rearrangement): broken C1–H5, C3–Si4; formed C1–Si4, N2–H5; barrier 73 ± 1 kcal/mol, ΔE 55 ± 1 kcal/mol

C#C/[C:1](C)=C\[NH2:2].CC1CP[CH:4]=[CH:3]1 → C#C[C@@:1](C)(C=[NH:2])[C@@H:3]1[C@@H](C)CP[CH2:4]1 (addition): broken N2–H5; formed C1–C3, H5–C4; barrier 40 ± 1 kcal/mol, ΔE -16 ± 1 kcal/mol